Computed activation energies (electronic energies, gas phase; relative to separate molecules; machine-learned potential, ±0.5 kcal/mol)

Start: CS.FC1=CCC1
- CSC1(F)CCC1: activation energy 44.3 kcal/mol
- CS[C@H]1CC[C@@H]1F: activation energy 49.6 kcal/mol
- C[C@]1(F)CC[C@@H]1S: activation energy 80.2 kcal/mol

* * *

Start: CO.COC1=CCC1
- COC1(OC)CCC1: activation energy 45.3 kcal/mol
- CO[C@H]1CC[C@@H]1OC: activation energy 63.4 kcal/mol